Isomers, calculated energies in kcal/mol (electronic energies, gas phase; best shapes found; ±0.5 kcal/mol)

| isomer | energy |
|---|---|
| ClCOC1C[SiH2]S1 | 0.0 |
| O=C(C[SiH3])SCCl | 2.5 |
| [SiH3]CC(=S)OCCl | 15.0 |
| C=C(OCCl)S[SiH3] | 16.2 |
| [SiH3]CC1(Cl)OCS1 | 27.8 |
| [SiH3]/C=C(\S)OCCl | 29.6 |
| SC1(OCCl)C[SiH2]1 | 42.3 |